[3,3] sigmatropic shift, calculated barrier and reaction energy (gas phase, electronic energies; closed-shell steps only; machine-learned potential)

(barrier, reaction energy; kcal/mol)
N#CC(=S)N=C=N → N#CNN=C=C=S: 64.3 ± 0.5, 52.5 ± 0.5
Cc1c(CF)n(C)oc1=O → C/N=C(\CF)C1(C)OC1=O: 57.1 ± 2.1, 9.1 ± 0.7
C=C1CC(F)=NCC12CC2 → C=NC1(F)CC(=C2CC2)C1: 84.1 ± 0.8, 41.7 ± 0.7
C/C=C/COC#CS → C=CC(C)C(S)=C=O: 13.8 ± 0.6, -39.1 ± 0.6
C=COC(N=S)OC(=C)C → C=C(C)O/C=N/SCC=O: 11.5 ± 2.1, -34.6 ± 2.1
C=CN(C)O/C=C(/O)CO → C/N=C\CC(O)(C=O)CO: 16.8 ± 0.7, -51.0 ± 0.7